Isomers, calculated energies in kcal/mol (electronic energies, gas phase; best shapes found; from a machine-learned potential, ±0.6 kcal/mol)

C[C-]([NH+]=N)/C(Cl)=N/N ≈ C/C(NN)=C(\Cl)N=N < CC1=C(Cl)N(N)NN1
0, 0, 11

CCC(=O)C1(C)OB1C < CC[B-](C)(C#[O+])C(C)=O < CCC(=O)B(C)C(C)=O
0, 12, 20